Easiest calculated reactions found for c1ccc(OC2CO2)cc1, by partner (gas phase, no zero-point energy; relative to the pair in contact; products in contact; ±0.8 kcal/mol)

- bromide → [O-]C(CBr)Oc1ccccc1 (barrier 14.2 kcal/mol, reaction energy 3.5 kcal/mol)
- nitronium → O=[N+]([O-])OC/C=[O+]/c1ccccc1 (barrier 0.3 kcal/mol, reaction energy -18.5 kcal/mol)
- methaniminium → NCOC/C=[O+]/c1ccccc1 (barrier 8.2 kcal/mol, reaction energy 1.8 kcal/mol)
- fluoride → O=CCF.[O-]c1ccccc1 (barrier 8.7 kcal/mol, reaction energy -20.1 kcal/mol)
- methanethiolate → CSCC([O-])Oc1ccccc1 (barrier 9.5 kcal/mol, reaction energy -28.5 kcal/mol)
- cyanide → N#CCC([O-])Oc1ccccc1 (barrier 11.1 kcal/mol, reaction energy -40.0 kcal/mol)